Lowest calculated barriers found (gas phase, electronic energies; reactants and products apart; closed-shell steps only)

S=C1OCSC2C(Cl)=C12

| product | reaction energy (kcal/mol) | barrier (kcal/mol) |
|---|---|---|
| S=C1OCSC12C=C2Cl | -8 ± 1 | 39 ± 1 |
| S=COC(=S)C1=CC1Cl | +2 ± 1 | 49 ± 1 |
| S=COC(=S)C1C=C1Cl | +4 ± 1 | 53 ± 1 |
| ClC1=CC/1=C1\OCSS1 | +12 ± 1 | 56 ± 1 |
| O=CSC1C(Cl)=C1C=S | -4 ± 1 | 69 ± 1 |
| S[C@@]12OCS[C@@]13C(Cl)=C32 | +28 ± 1 | 76 ± 1 |

CP1CC1Cl

| product | reaction energy (kcal/mol) | barrier (kcal/mol) |
|---|---|---|
| C=CP(C)Cl | -20 ± 1 | 50 ± 2 |
| C/P=C/CCl | +1 ± 1 | 51 ± 2 |
| C=PCCCl | +3 ± 1 | 61 ± 2 |
| C/P=C(/C)Cl | -3 ± 1 | 67 ± 1 |
| CC1CP1Cl | -19 ± 1 | 71 ± 1 |

Cl/N=C/C1OO1.N#C/C=N\C=O

| product | reaction energy (kcal/mol) | barrier (kcal/mol) |
|---|---|---|
| N#C[C@@H]1N=CO[C@@H](C2OO2)N1Cl | -20 ± 1 | 21 ± 1 |
| N#C[C@@H](N=C=O)[C@@H](NCl)C1OO1 | -34 ± 1 | 36 ± 1 |
| N#C[C@@H]1N=CON(Cl)[C@@H]1C1OO1 | +10 ± 1 | 38 ± 1 |
| N#CC(/N=C\O)C1(/C=N/Cl)OO1 | -23 ± 1 | 45 ± 1 |

N=NC1=NC1=O

| product | reaction energy (kcal/mol) | barrier (kcal/mol) |
|---|---|---|
| N#CN=N.[C-]#[O+] | -28 ± 1 | 11 ± 1 |
| N#N.[O-]C1=C=[NH+]1 | -24 ± 1 | 14 ± 1 |
| N#N.OC1=C=N1 | -24 ± 1 | 46 ± 1 |

C=NC(C)(C)NCCC

| product | reaction energy (kcal/mol) | barrier (kcal/mol) |
|---|---|---|
| CCC=N.CN=C(C)C | +11 ± 1 | 38 ± 1 |
| C=N.CCCN=C(C)C | +15 ± 1 | 50 ± 1 |
| CCC1CNC(C)(C)N1 | -17 ± 1 | 85 ± 1 |
| C#N.CC(C)=N.CCC | +12 ± 1 | 91 ± 1 |
| CC1CNC(C)(C)NC1 | -15 ± 1 | 94 ± 1 |
| C=NC(C)(C)N=C.CC | +20 ± 1 | 106 ± 1 |

C/C(C#N)=C1\SC[C@@H](N)[C@@H]1C

| product | reaction energy (kcal/mol) | barrier (kcal/mol) |
|---|---|---|
| C/C=C(\SCC=N)C(C)C#N | +25 ± 1 | 61 ± 1 |
| CC1=CCS/C1=C(\C)C#N.N | +11 ± 1 | 64 ± 1 |
| CC(=C=N)[C@]12C[C@H]1[C@H](N)CS2 | +41 ± 1 | 89 ± 2 |
| CS/C(=C(\C)C#N)C(C)C=N | +23 ± 1 | 105 ± 1 |

CCC(O)CP(C)CC

| product | reaction energy (kcal/mol) | barrier (kcal/mol) |
|---|---|---|
| CC/C=C/P(C)CC.O | +13 ± 1 | 67 ± 1 |
| C/C=C\CP(C)CC.O | +14 ± 1 | 73 ± 1 |
| C/C=C/CP(C)CC.O | +14 ± 1 | 74 ± 1 |
| CCC=O.CCP(C)C | +13 ± 1 | 89 ± 1 |
| CC.CCP(C)CC=O | +14 ± 1 | 90 ± 1 |
| CCP(C)CC(C)CO | +4 ± 1 | 108 ± 1 |
| CC.CCP(C)/C=C/O | +20 ± 1 | 110 ± 1 |

C[Si](O)(O)CO

| product | reaction energy (kcal/mol) | barrier (kcal/mol) |
|---|---|---|
| C[Si]1(O)CO1.O | +41 ± 1 | 52 ± 1 |
| C[Si]([O-])([OH2+])CO | +46 ± 1 | 52 ± 1 |
| C.O[Si]1(O)CO1 | +16 ± 1 | 62 ± 1 |
| CO.C[Si](=O)O | +40 ± 1 | 65 ± 1 |
| C.O=[Si](O)CO | +39 ± 1 | 65 ± 1 |
| CC[Si](O)(O)O | -41 ± 1 | 65 ± 1 |
| C[Si](O)(O)C=O.[H][H] | +30 ± 1 | 93 ± 1 |

C=C=C(NN)C(=C)F

| product | reaction energy (kcal/mol) | barrier (kcal/mol) |
|---|---|---|
| C=C[C-]([NH+]=N)C(=C)F | -7 ± 1 | 31 ± 1 |
| C=C/C(=N/N)C(=C)F | -22 ± 1 | 52 ± 1 |
| C#C/C(NN)=C(/C)F | 0 ± 1 | 70 ± 1 |
| C#CC(=C=C)NN.F | +28 ± 1 | 82 ± 1 |

C/C(=C\F)CS.NNC1NCO1

| product | reaction energy (kcal/mol) | barrier (kcal/mol) |
|---|---|---|
| C[C@@](CF)(CS)N(N)[C@H]1NCO1 | -17 ± 1 | 51 ± 2 |

O[C@]12CN[C@H](C1)C2

| product | reaction energy (kcal/mol) | barrier (kcal/mol) |
|---|---|---|
| C=CNCC(=C)O | -3 ± 1 | 50 ± 1 |
| CC1CC(=O)CN1 | -27 ± 1 | 70 ± 1 |
| O[C@@]12[CH-][C@@H](C1)[NH2+]C2 | +68 ± 1 | 74 ± 1 |
| CNC1CC(=O)C1 | -5 ± 1 | 83 ± 1 |

CS[C@@](N)(C#N)[C@@H](C)N

| product | reaction energy (kcal/mol) | barrier (kcal/mol) |
|---|---|---|
| CC(N)C(=N)C#N.CS | +19 ± 1 | 52 ± 2 |
| CC=N.CSC(N)=C=N | +47 ± 1 | 55 ± 1 |
| C=CN.CSC(N)=C=N | +50 ± 1 | 63 ± 1 |